Easiest reactions found, calculated (electronic energies, gas phase; relative to separate molecules; from a machine-learned potential)

From C=P.CS(=O)(=O)Cl
- C=S(=O)(Cl)OPC: ΔE +43 ± 2 kJ/mol   activation energy 160 ± 2 kJ/mol
- C=[PH](Cl)S(C)(=O)=O: ΔE -21 ± 2 kJ/mol   activation energy 172 ± 2 kJ/mol
- CS(=O)(=O)CPCl: ΔE -167 ± 2 kJ/mol   activation energy 184 ± 9 kJ/mol
- C=S(=O)(Cl)OCP: ΔE +132 ± 2 kJ/mol   activation energy 227 ± 2 kJ/mol
- O=S(=O)(Cl)CCP: ΔE -104 ± 2 kJ/mol   activation energy 278 ± 2 kJ/mol